Calculated barriers (electronic energies, gas phase; machine-learned potential, ±2 kJ/mol)

From CC1(PCl)COC1=O
1. C=C(C)PCl.O=C=O; barrier 187 kJ/mol
2. CC1(C(=O)Cl)COP1; barrier 200 kJ/mol
3. CC1(CO)C(=O)P1Cl; barrier 246 kJ/mol
4. C=O.CC(=C=O)PCl; barrier 247 kJ/mol
5. C[C@]12CO[C@@]1(O)P2Cl; barrier 248 kJ/mol
6. C/C(COC=O)=P\Cl; barrier 268 kJ/mol
7. CC12C[PH]1(Cl)OC2=O; barrier 281 kJ/mol